Calculated reaction energies (gas phase, no zero-point energy; relative to separate molecules; products apart, ions in contact; closed-shell steps only)

C=C1C=C(NN)[C:1](N)([NH2:2])[O:3]1 → C=C(/C=C(/NN)[C:1](N)=[NH:2])[OH:3] (rearrangement): broken C1-O3, N2-H4; formed O3-H4; energy change 6 ± 1 kcal/mol

NNC1=CC(=[CH2:1])[O:4][C:2]1(N)[NH2:3] → NN/C(=C/C([CH3:1])=[O:4])[C:2](N)=[NH:3] (rearrangement): broken C2-O4, N3-H5; formed C1-H5; energy change -9 ± 1 kcal/mol

C=C1OC(N)(N)C([NH:2]N)=[CH:1]1 → C=C1OC(N)(N)/C(=[N:2]\N)[CH2:1]1 ([1,3] hydrogen shift): broken N2-H3; formed C1-H3; energy change -3 ± 1 kcal/mol

NNC1=C[C:2](=[CH2:1])[O:3]C1(N)N → NN/C(=C/[C:2]#[CH:1])C(N)(N)[OH:3] (rearrangement): broken C1-H4, C2-O3; formed O3-H4; energy change 29 ± 1 kcal/mol

C[C@@H](C[C@@](C)(Cl)[C:2]#CN)[SH:1] → C[C@H]1C[C@@](C)(Cl)[C@H:2]([C]N)[S:1]1 (rearrangement): broken S1-H3; formed S1-C2, C2-H3; energy change -8 ± 1 kcal/mol

C[C@@H](C[C@@](C)(Cl)[C:2]#CN)[SH:1] → C[C@H]1C[C@@](C)(Cl)[C@@H:2]([C]N)[S:1]1 (rearrangement): broken S1-H3; formed S1-C2, C2-H3; energy change -7 ± 1 kcal/mol

C[C@@H](C[C@@](C)(Cl)[C:2]#[C:3]N)[SH:1] → C[C@H]1C[C@@](C)(Cl)[CH:2]=[C:3](N)[S:1]1 (rearrangement): broken S1-H4; formed S1-C3, C2-H4; energy change -43 ± 1 kcal/mol

C[C@H](S)C[C@@](C)(Cl)[C:1]#C[NH2:2] → C[C@H](S)C[C@@](C)(Cl)[CH:1]=C=[NH:2] (rearrangement): broken N2-H3; formed C1-H3; energy change -13 ± 1 kcal/mol

C/C(=[CH:1]\C)[CH2:2]C.C[C:4](C(O)S)=[CH2:3] → C/C([C@@H:1](C)[CH2:3][C@H:4](C)[C@@H](O)S)=[CH:2]\C (addition): broken C2-H5; formed C1-C3, H5-C4; energy change -22 ± 1 kcal/mol

C[C@:1]12C(=O)OC[C@H:4]1[CH2:3][C:2]2=O → C[C:1](C(=O)OC[CH:4]=[CH2:3])=[C:2]=O (rearrangement): broken C1-C4, C2-C3; energy change 15 ± 1 kcal/mol

C[C@:1]12C(=O)OC[C@H:4]1[CH2:3][C:2]2=O → C[C:1]1=[CH:4]COC1=O.O=[C:2]=[CH2:3] (retro-[2+2] cycloaddition): broken C1-C2, C3-C4; energy change 19 ± 1 kcal/mol

C[C@:1]12C(=O)OC[C@H]1[CH2:3][C:2]2=O → C[C@@H:1]1C(=O)OC[C@H]1[CH:3]=[C:2]=O (rearrangement): broken C1-C2, C3-H4; formed C1-H4; energy change 2 ± 1 kcal/mol

CC1=[CH:1][C:2]1(C)[CH2:3][Cl:4] → CC1=[CH:1][CH2:3][C:2]1(C)[Cl:4] (rearrangement): broken C1-C2, C3-Cl4; formed C1-C3, C2-Cl4; energy change -26 ± 1 kcal/mol

C[C:3]1(CCl)C=[C:2]1[CH3:1] → C[CH:3](C=[C:2]=[CH2:1])CCl (rearrangement): broken C1-H4, C2-C3; formed C3-H4; energy change -14 ± 1 kcal/mol

C[C:2]1([CH2:3]Cl)C=C1[CH3:1] → C[C:2]1=CC1=[CH2:1].Cl[CH3:3] (loss of chloromethane): broken C1-H4, C2-C3; formed C3-H4; energy change 29 ± 1 kcal/mol

ClC[C:2]1([CH3:3])C=C1[CH3:1] → ClC[C:2]1=CC1=[CH2:1].[CH4:3] (loss of methane): broken C1-H4, C2-C3; formed C3-H4; energy change 30 ± 1 kcal/mol

O=C(CCl)[CH:4]=[O:3].O=[C:2]=C(C#[CH:1])N1OO1 → O=C(CCl)[CH:4]1[CH:1]=C=C(N2OO2)[C:2](=O)[O:3]1 ([4+2] cycloaddition): formed C1-C4, C2-O3; energy change -20 ± 1 kcal/mol

O=C[C:3](CCl)=[O:4].O=[C:2]=C(C#[CH:1])N1OO1 → O=C[C:3]1(CCl)[CH:1]=C=C(N2OO2)[C:2](=O)[O:4]1 ([4+2] cycloaddition): formed C1-C3, C2-O4; energy change -17 ± 1 kcal/mol

C[C:2]1([CH3:1])C[P:3]1F.SC1NC1=[C:5]=[S:4] → C[C:2](C[P:3](F)[S:4]/[CH:5]=C1/NC1S)=[CH2:1] (two become one): broken C1-H6, C2-P3; formed P3-S4, H6-C5; energy change -41 ± 1 kcal/mol

CN(/C(O)=C/N)[CH:1]1[CH2:2][O:3]1 → CN(/C(O)=C/N)[CH2:1][CH:2]=[O:3] (rearrangement): broken C1-O3, C2-H4; formed C1-H4; energy change -18 ± 1 kcal/mol

C[N:1](/C(=C/N)[OH:2])C1CO1 → C[NH+:1](/C(=C/N)[O-:2])C1CO1 ([1,3] hydrogen shift): broken O2-H3; formed N1-H3; energy change 23 ± 1 kcal/mol

C[N:1](/C(O)=[CH:2]/N)[CH:3]1[CH2:4][O:5]1 → C/[N:1]=C(\O)[CH:2](N)[O:5][CH:3]=[CH2:4] (rearrangement): broken N1-C3, C4-O5; formed C2-O5; energy change -18 ± 1 kcal/mol

CN(/C(O)=C/N)C1[CH2:1][O:2]1 → CN(/C(O)=C/N)C1[CH-:1][OH+:2]1 ([1,2] hydrogen shift): broken C1-H3; formed O2-H3; energy change 63 ± 1 kcal/mol

C[C@@H]1OC[C@@H]([OH:1])[C:2](=[O:3])[C@H]1N → C[C@@H]1OC[C@H]2[O:1][C@@:2]2([OH:3])[C@H]1N (rearrangement): broken O1-H4; formed O1-C2, O3-H4; energy change 22 ± 1 kcal/mol

C[C@H]1[C@H](N)C(=O)[C@H:2](O)C[O:1]1 → C[C@H]1[C@H](N)C([O-])=[C:2](O)C[OH+:1]1 (hydrogen shift): broken C2-H3; formed O1-H3; energy change 68 ± 1 kcal/mol

N[C@@H]1C(=O)[C@H](O)C[O:3][C@H:2]1[CH3:1] → N[C@H](C(=O)[C@H](O)C[OH:3])[CH:2]=[CH2:1] (rearrangement): broken C1-H4, C2-O3; formed O3-H4; energy change 20 ± 1 kcal/mol

C[C@@H:1]1OC[C@@H](O)C(=O)[C@H:2]1[NH2:3] → C[CH2:1]OCC(O)C(=O)[CH:2]=[NH:3] (rearrangement): broken C1-C2, N3-H4; formed C1-H4; energy change 23 ± 1 kcal/mol

S=C[CH:1]1[BH:2][CH2:3]1 → S=C/[CH:1]=[CH:3]\[BH2:2] (rearrangement): broken C1-B2, C3-H4; formed B2-H4; energy change -12 ± 1 kcal/mol

S=C[CH:1]1[BH:2][CH2:3]1 → S=C/[CH:1]=[CH:3]/[BH2:2] (rearrangement): broken C1-B2, C3-H4; formed B2-H4; energy change -14 ± 1 kcal/mol

B1C[CH:2]1C=[S:1] → [BH-]1=[C:2](C=[SH+:1])C1 ([1,3] hydrogen shift): broken C2-H3; formed S1-H3; energy change 4 ± 1 kcal/mol

O=CC(N=[NH:2])=[CH2:1] → O=CC1=N[NH:2][CH2:1]1 (ring closure (ring of 4)): formed C1-N2; energy change 4 ± 1 kcal/mol

N=NC(C=[O:2])=[CH2:1] → N=NC1=C[O:2][CH2:1]1 (ring closure (ring of 4)): formed C1-O2; energy change 23 ± 1 kcal/mol

C=[C:1](N=[NH:3])[CH:2]=O → C=[C:1]=N[NH:3][CH:2]=O ([1,3] shift of a group): broken C1-C2; formed C2-N3; energy change -3 ± 1 kcal/mol

C=[C:1](C=O)[N:2]=N → C=[C:1]=C[O-].[NH+]#[N:2] (dissociation): broken C1-N2; energy change 64 ± 2 kcal/mol

CC1=C[CH2:1][C@@H](C)[C@H:2]1[Cl:3] → CC1=[CH:2]C(C)[CH:1]=C1.[ClH:3] (loss of hydrogen chloride): broken C1-H4, C2-Cl3; formed Cl3-H4; energy change 17 ± 1 kcal/mol

C[C:1]1=C[CH2:2][C@@H:3]([CH3:4])[C@H]1Cl → C[C@H:1](C=[CH2:2])[C@H](Cl)[CH:3]=[CH2:4] (rearrangement): broken C2-C3, C4-H5; formed C1-H5; energy change 24 ± 1 kcal/mol